Computed reactions and their energies (gas phase, electronic energies; relative to separate molecules; from a machine-learned potential, ±3 kJ/mol)

reaction, reaction energy (kJ/mol)
CC#C/C=C/C=O.NN -> CC(=C=C/C=C\[O-])[NH2+]N | 103
CC#C/C=C/C=O.NN -> CC#CC(CC=O)NN | -62
CC#C/C=C/C=O.NN -> CC#CCC(C=O)NN | -66
N#CC/C=C/C=O.c1cc[nH]c1 -> N#CC[C@@H]1C=CO[C@@H]2NC=C[C@H]12 | -29
N#CC/C=C/C=O.c1cc[nH]c1 -> N=C(C/C=C/C=O)n1cccc1 | -36
N#CC/C=C/C=O.c1cc[nH]c1 -> N#CCC(/C=C/O)c1cc[nH]c1 | -65
C=C=C(N)/C(C)=C/O -> C=C1C(N)=C(C)C1O | -38
C=C=C(N)/C(C)=C/O -> CC1=C(N)C1(C)C=O | 11
C=C=C(N)/C(C)=C/O -> C#C/C(N)=C(\C)CO | 15